Calculated reactions, lowest barriers found (gas phase, electronic energies; reactants and products apart; machine-learned potential, ±1.5 kJ/mol)

Reactant: NO.O=CO
Product: ONC(O)O
Reaction energy: -7 kJ/mol
Barrier: 140 kJ/mol

Reactant: NO.O=CO
Product: NOC(O)O
Reaction energy: -15 kJ/mol
Barrier: 158 kJ/mol

Reactant: NO.O=CO
Product: NOC=O.O
Reaction energy: -8 kJ/mol
Barrier: 171 kJ/mol